Loss of acetylene: 7 computed examples (gas phase, no zero-point energy; products apart; closed-shell steps only; machine-learned potential)

(reaction energy, barrier; kcal/mol)
C=CN/C(O)=C(\C)N>>C#C.CC(N)C(=N)O  26.3 ± 0.6  66.4 ± 0.6
C#C[C@]1(SC)N=CO[C@H]1Br>>C#C.CSc1ncoc1Br  12.8 ± 0.7  81.8 ± 0.7
C=CCC(=O)C(C)=S>>C#C.C=C(O)C(C)=S  40.5 ± 0.6  69.5 ± 0.6
C#CC(C=C)C(=C)C>>C#C.C=C=CC(=C)C  32.8 ± 0.3  70.4 ± 0.3
C=CC(CC[SiH3])C(=C)C[SiH3]>>C#C.C/C(=C\CC[SiH3])C[SiH3]  37.6 ± 0.7  72.7 ± 0.7
C#CC(C=C)=C(C)C>>C#C.C=C=C=C(C)C  50.4 ± 0.3  81.4 ± 0.3
C=CO[C@H](C)[C@@H](C)CO>>C#C.C[C@@H](O)[C@@H](C)CO  31.6 ± 0.4  81.5 ± 0.4